Calculated reactions, lowest barriers found (electronic energies, gas phase; reactants and products apart; from a machine-learned potential, ±0.5 kcal/mol)

**N[C@H](S)[C@@H]1CCSN1**
  [NH3+][C@H]([S-])[C@@H]1CCSN1   barrier 35 kcal/mol, reaction energy 16 kcal/mol

**CS(=O)COO.N**
  CS(N)(O)C=O.O   barrier 39 kcal/mol, reaction energy -23 kcal/mol

**CC(C)C(O)C=C=O**
  CC(C)/C=C/C(=O)O   barrier 43 kcal/mol, reaction energy -25 kcal/mol
  C#CO.CC(C)C=O   barrier 53 kcal/mol, reaction energy 47 kcal/mol
  C=C=O.CC(C)C=O   barrier 60 kcal/mol, reaction energy 13 kcal/mol
  CC(C)C=C=C=O.O   barrier 62 kcal/mol, reaction energy 26 kcal/mol
  CC(C)C1CC(=O)O1   barrier 64 kcal/mol, reaction energy -18 kcal/mol
  C[C@H]1CC(=O)C[C@@H]1O   barrier 69 kcal/mol, reaction energy -21 kcal/mol